Calculated reaction path (electronic energies, gas phase; from a machine-learned potential, ±0.6 kcal/mol)

C=[N+]([O-])[O-].CC(C)CC#N → C=CC.C=[N+]([O-])O.[CH2-]C#N (loss of propene)

Reactant (Å):
C -0.50 -0.66 -0.89
C -0.71 -1.96 -1.54
N -0.84 -2.97 -2.07
C 0.90 -0.10 -1.16
C 1.94 -0.93 -0.42
C 0.95 1.36 -0.71
H -0.64 -0.76 0.19
H -1.27 0.02 -1.26
H 1.09 -0.15 -2.24
H 1.75 -0.87 0.65
H 1.90 -1.98 -0.73
H 2.95 -0.56 -0.62
H 1.95 1.76 -0.87
H 0.25 1.97 -1.28
H 0.70 1.45 0.35
C -2.35 0.58 2.05
N -1.03 0.74 2.16
O -0.26 -0.29 2.14
O -0.51 1.90 2.26
H -2.95 1.47 2.06
H -2.72 -0.42 2.00

Transition state (Å), 73.6 kcal/mol above it:
C -1.15 0.06 -1.05
C -1.40 -1.09 -1.84
N -1.48 -2.01 -2.55
C 1.01 0.39 -1.34
C 1.85 -0.19 -0.41
C 0.92 1.90 -1.38
H -1.22 -0.11 0.02
H -1.71 0.93 -1.38
H 0.87 -0.12 -2.28
H 0.84 -0.24 1.15
H 2.18 -1.22 -0.52
H 2.37 0.43 0.32
H 1.88 2.32 -1.71
H 0.14 2.25 -2.04
H 0.72 2.28 -0.38
C -1.62 -0.84 2.66
N -0.35 -1.05 2.44
O 0.30 -2.09 2.63
O 0.33 0.06 1.98
H -2.02 0.11 2.38
H -2.18 -1.66 3.07

Product (Å), at +55.8 kcal/mol:
C -2.39 1.52 -0.57
C -1.73 0.63 -1.41
N -1.19 -0.20 -2.05
C 1.75 -0.13 -0.69
C 2.63 -0.71 0.14
C 1.67 1.34 -0.95
H -1.79 1.95 0.23
H -3.11 2.18 -1.03
H 1.00 -0.73 -1.20
H 0.69 -0.43 1.39
H 2.62 -1.77 0.31
H 3.37 -0.12 0.67
H 1.80 1.55 -2.01
H 0.67 1.70 -0.69
H 2.42 1.89 -0.38
C -2.02 -1.43 1.09
N -0.83 -1.51 1.57
O -0.16 -2.52 1.89
O -0.20 -0.27 1.77
H -2.39 -0.46 0.76
H -2.54 -2.36 0.98

Changing bonds at start, saddle and product (Å; atoms numbered as listed): C1-C4 1.54, 2.21, 4.46; C5-H10 1.09, 1.87, 2.33; H10-O19 3.92, 1.01, 0.97


CCC(=O)C(C)C(C)C → C/C=C(\O)CC.C=CC (loss of propene)

Reactant (Å):
C -1.37 -1.36 -2.58
C -0.17 -0.69 -1.93
C -0.54 0.20 -0.77
O -1.70 0.41 -0.47
C 0.61 0.83 0.01
C 0.38 2.33 0.17
C 0.81 0.12 1.37
C -0.34 0.33 2.35
C 1.09 -1.37 1.20
H -2.08 -0.63 -2.94
H -1.89 -1.99 -1.86
H -1.05 -1.99 -3.42
H 0.56 -1.42 -1.58
H 0.37 -0.06 -2.65
H 1.52 0.66 -0.56
H 0.44 2.83 -0.80
H 1.13 2.76 0.83
H -0.61 2.52 0.58
H 1.70 0.59 1.80
H -0.12 -0.17 3.29
H -1.27 -0.08 1.95
H -0.51 1.38 2.56
H 0.21 -1.89 0.83
H 1.36 -1.82 2.16
H 1.91 -1.54 0.50

Transition state (Å), 61.8 kcal/mol above it:
C -1.52 -1.51 -2.17
C -0.21 -0.88 -1.73
C -0.40 0.31 -0.82
O -1.55 0.46 -0.22
C 0.66 1.11 -0.44
C 0.47 2.50 0.10
C 0.78 0.08 1.53
C -0.51 0.14 2.09
C 1.42 -1.25 1.24
H -2.15 -0.78 -2.68
H -2.08 -1.87 -1.31
H -1.34 -2.34 -2.85
H 0.41 -1.63 -1.22
H 0.37 -0.55 -2.60
H 1.62 0.90 -0.90
H 0.41 3.22 -0.72
H 1.29 2.80 0.75
H -0.46 2.57 0.67
H 1.47 0.89 1.74
H -0.97 -0.80 2.37
H -1.25 0.38 0.93
H -0.76 0.99 2.71
H 0.67 -1.98 0.95
H 1.90 -1.62 2.15
H 2.18 -1.18 0.46

Product (Å), at +30.1 kcal/mol:
C -1.54 -1.31 -2.86
C -0.16 -1.23 -2.23
C -0.06 -0.15 -1.20
O -0.93 -0.39 -0.17
C 0.75 0.90 -1.30
C 0.85 2.03 -0.32
C 0.41 0.42 2.79
C -0.90 0.34 3.02
C 1.26 -0.69 2.28
H -1.79 -0.38 -3.37
H -2.30 -1.49 -2.10
H -1.59 -2.12 -3.59
H 0.08 -2.19 -1.76
H 0.60 -1.05 -3.00
H 1.40 0.94 -2.17
H 0.82 2.99 -0.83
H 1.79 2.01 0.24
H 0.04 2.03 0.41
H 0.91 1.37 2.97
H -1.44 -0.59 2.86
H -0.78 0.25 0.54
H -1.46 1.19 3.39
H 0.68 -1.61 2.16
H 2.09 -0.89 2.96
H 1.70 -0.44 1.31

Changing bonds at start, saddle and product (Å; atoms numbered as listed): C5-C7 1.55, 2.23, 4.13; C8-H21 1.09, 1.40, 2.49; O4-H21 2.50, 1.19, 0.96


C[C@H](Cl)[C@](N)(Cl)ON → CC(Cl)C(=N)ON.Cl (loss of hydrogen chloride)

Reactant (Å):
C -1.02 0.65 -1.60
C -1.29 0.22 -0.17
Cl -1.95 1.61 0.73
C -0.04 -0.33 0.51
N 0.44 -1.47 -0.18
Cl -0.49 -0.79 2.26
O 0.90 0.67 0.56
N 2.14 0.17 1.10
H -1.94 1.00 -2.05
H -0.63 -0.19 -2.17
H -0.29 1.45 -1.62
H -2.04 -0.55 -0.13
H -0.18 -2.26 -0.05
H 1.35 -1.71 0.19
H 2.82 0.73 0.61
H 2.13 0.48 2.06

Transition state (Å), 17.8 kcal/mol above it:
C -1.13 0.57 -1.77
C -1.16 0.31 -0.27
Cl -1.69 1.76 0.59
C 0.19 -0.14 0.19
N 0.57 -1.37 0.02
Cl -1.13 -1.57 2.30
O 1.00 0.80 0.59
N 2.24 0.27 1.10
H -2.12 0.86 -2.10
H -0.82 -0.33 -2.30
H -0.43 1.38 -2.00
H -1.85 -0.49 0.01
H -0.17 -2.04 0.27
H 1.49 -1.60 0.37
H 2.87 1.04 0.93
H 2.07 0.24 2.11

Product (Å), at -0.1 kcal/mol:
C -1.05 0.73 -1.57
C -1.08 0.37 -0.10
Cl -1.62 1.79 0.86
C 0.25 -0.09 0.41
N 0.41 -1.24 0.90
Cl -1.96 -3.19 0.79
O 1.19 0.87 0.24
N 2.47 0.46 0.75
H -2.05 1.02 -1.90
H -0.74 -0.14 -2.15
H -0.37 1.55 -1.76
H -1.80 -0.42 0.10
H -0.90 -2.42 0.91
H 1.38 -1.38 1.18
H 3.09 0.61 -0.04
H 2.69 1.18 1.43

Bond lengths, start to saddle to product (Å; atoms in order): C4-Cl6 1.87, 2.87, 3.83; N5-H13 1.01, 1.03, 1.76; Cl6-H13 2.75, 2.29, 1.32